Isomers, calculated energies in kcal/mol (electronic energies, gas phase; best shapes found; from a machine-learned potential, ±0.6 kcal/mol)

C=C1CCSCCC1Br  0.0
C=C(Br)C(=C)CCSC  17.6
CSCCC1=C(Br)CC1  22.6
C=C(Br)[C@]1(C)C[C@@H]1SC  22.9
C=C(Br)C1(C)CC[S+]1[CH2-]  58.2

---

O=C(Cl)[C@]12NCCC[C@H]1S2  0.0
O=C(Cl)[C@]1(S)NC[C@@H]2C[C@@H]21  12.0
O=C(Cl)C(=S)NCC1CC1  12.6
O[C@@]1(Cl)S[C@]12NC[C@@H]1C[C@@H]12  25.5
O=C(Cl)[C@]1([S-])[NH2+]C[C@@H]2C[C@@H]21  26.0

---

CC1(C)CN[Si@H](N)[C@@H]1Cl  0.0
CC(C)(CCl)C/N=[SiH]\N  36.7
CC(C)(C=N)C(Cl)[SiH2]N  36.8
CC(C)(CCl)CN[SiH]=N  38.8

---

C=C(O)C(=O)C(=C=O)C(=O)Cl  0.0
O=C=C(C(=O)Cl)/C(O)=C1\CO1  39.6
O=C1C2=C(Cl)O[C@]3(CO3)[C@]12O  89.4